Calculated reactions (gas phase, electronic energies; relative to separate molecules; closed-shell steps only; ±2 kJ/mol)

**NN=C=C1CC1.NO[C@H]1O[C@@H]1F**

| product | barrier (kJ/mol) | kind |
|---|---|---|
| N=N[C]C1CC1.NO[C@H]1O[C@@H]1F | 149 |  |

---

**O[C@H]1O[C@H]([SiH3])CC[C@@H]1Cl**

| product | barrier (kJ/mol) | kind |
|---|---|---|
| O=C[C@@H](Cl)CC[C@H](O)[SiH3] | 200 |  |
| O[C@H]1O[SiH2]CCC[C@@H]1Cl | 248 |  |
| Cl.O[C@@H]1C=CC[C@@H]([SiH3])O1 | 278 | loss of hydrogen chloride |
| Cl.OC1=CCCC([SiH3])O1 | 278 | loss of hydrogen chloride |
| O.[SiH3]C1CCC(Cl)=CO1 | 307 | loss of water |
| OC(O)C(Cl)C/C=C/[SiH3] | 330 |  |

---

**CONCC(C)OC**

| product | barrier (kJ/mol) | kind |
|---|---|---|
| CO.COC(C)C=N | 252 | loss of methanol |
| C/C=C/NOC.CO | 314 | loss of methanol |
| C=C(C)OC.CON | 325 |  |

---

**CCC(C)(Br)C=O**

| product | barrier (kJ/mol) | kind |
|---|---|---|
| Br.C/C=C(\C)C=O | 214 | loss of hydrogen bromide |
| Br.C=C(C=O)CC | 216 | loss of hydrogen bromide |
| CCC(C)C(=O)Br | 262 |  |
| C/C(Br)=C/O.C=C | 267 | loss of ethylene |
| CCC(C=O)CBr | 299 |  |